Loss of hydrogen cyanide, calculated barrier (electronic energies, gas phase; closed-shell steps only; from a machine-learned potential)

barrier in kJ/mol
C=NC1CSC1=C → C#N.CC1=CCS1: 190 ± 2
CC(=N)N(C)CC=N → C#N.CC(=N)N(C)C: 426 ± 3
N=CC(CCl)CCN → C#N.NCCCCCl: 420 ± 2
C=C(C)N(C=N)C(=C)O → C#N.C=C(O)N=C(C)C: 205 ± 3
CCCC(C=N)CC → C#N.CCCCCC: 429 ± 9
C/C(=C\O)NC=N → C#N.C/C(N)=C\O: 285 ± 2